C/C=C\S with 6 partners: lowest calculated barriers found (gas phase, no zero-point energy; reactants and products apart; ±3 kJ/mol)

- nitric acid → C[C@@H]1ON(O)O[C@@H]1S (barrier 129 kJ/mol, reaction energy -35 kJ/mol)
- phosphoric acid → C=CCS.O=P(O)(O)O (barrier 146 kJ/mol, reaction energy 10 kJ/mol)
- isoprene → C=CC(C)(C)C(C)C=S (barrier 98 kJ/mol, reaction energy -80 kJ/mol)
- furan → C[C@@H]1[C@H](S)[C@H]2C=C[C@@H]1O2 (barrier 112 kJ/mol, reaction energy -44 kJ/mol)
- phosphine → CC(P)CS (barrier 205 kJ/mol, reaction energy -94 kJ/mol)
- formonitrile oxide → C[C@@H]1ON=C[C@@H]1S (barrier 59 kJ/mol, reaction energy -183 kJ/mol)